Loss of ketene, calculated (electronic energies, gas phase; products apart; closed-shell steps only; from a machine-learned potential)

barrier, reaction energy in kcal/mol
- C=C(O)N=C=C(C)N → C=C=O.CC(N)C#N: 28.9 ± 0.6, -12.2 ± 0.6
- O=NCC(=O)Cl → C=C=O.O=NCl: 33.4 ± 0.4, +23.3 ± 0.4
- C=C(O)N=C=C(C)N → C=C=O.CC(N)=C=N: 43.3 ± 0.6, +16.0 ± 0.6
- COC(S)(C=O)C(C)=O → C=C=O.CO/C(S)=C/O: 55.3 ± 0.6, +35.9 ± 0.6
- C=C(O)NC(=O)OCC(C)C → C=C=O.CC(C)COC(N)=O: 55.4 ± 0.8, +16.5 ± 0.8
- CCC(C)(CC)SCC=O → C=C=O.CCC(C)(S)CC: 75.0 ± 2.1, +18.9 ± 0.7